Easiest reactions found, calculated (gas phase, no zero-point energy; relative to separate molecules; products apart, ions in contact; closed-shell steps only)

reactant: C=CC(=C)C(Cl)C=C
product: C=CC(Cl)C1=CCC1
barrier: 189 ± 2 kJ/mol
reaction energy: +35 ± 2 kJ/mol

reactant: C=CC(=C)C(Cl)C=C
product: C=C[C@@]12CC[C@@H]1[C@@H]2Cl
barrier: 207 ± 2 kJ/mol
reaction energy: +41 ± 2 kJ/mol

reactant: C=CC(=C)C(Cl)C=C
product: C=C=CCC/C=C/Cl
barrier: 240 ± 2 kJ/mol
reaction energy: +56 ± 2 kJ/mol

reactant: C=CC(=C)C(Cl)C=C
product: Cl[C@@H]1C2=CCC[C@H]1C2
barrier: 258 ± 2 kJ/mol
reaction energy: +121 ± 2 kJ/mol

reactant: C=CC(=C)C(Cl)C=C
product: C=C1C=CCCC1Cl
barrier: 286 ± 3 kJ/mol
reaction energy: -113 ± 2 kJ/mol

reactant: C=CC(=C)C(Cl)C=C
product: C=C1CCCC=C1Cl
barrier: 298 ± 2 kJ/mol
reaction energy: -109 ± 2 kJ/mol


reactant: Oc1ccc(-c2ccncc2)[nH]1
product: [O-]C1=CC=C(c2ccncc2)[NH2+]1
barrier: 267 ± 4 kJ/mol
reaction energy: +110 ± 4 kJ/mol

reactant: Oc1ccc(-c2ccncc2)[nH]1
product: [OH2+]c1ccc(-c2ccncc2)[n-]1
barrier: 286 ± 4 kJ/mol
reaction energy: +256 ± 4 kJ/mol


reactant: O=C1OC=C2CN12.O=CC(=O)O
product: O=CC(=O)OC1(O)OC=C2CN21
barrier: 86 ± 4 kJ/mol
reaction energy: +14 ± 4 kJ/mol

reactant: O=C1OC=C2CN12.O=CC(=O)O
product: O=CC(=O)OC12COC(=O)N1C2
barrier: 99 ± 4 kJ/mol
reaction energy: -190 ± 4 kJ/mol


reactant: CS(=O)(=O)C(Cl)C[S-]
product: CS(=O)[O-].ClC1CS1
barrier: 132 ± 2 kJ/mol
reaction energy: +39 ± 2 kJ/mol

reactant: CS(=O)(=O)C(Cl)C[S-]
product: CS(=O)([O-])=C(Cl)CS
barrier: 156 ± 2 kJ/mol
reaction energy: +73 ± 2 kJ/mol

reactant: CS(=O)(=O)C(Cl)C[S-]
product: CS(=O)(=O)/C=C/S.[Cl-]
barrier: 173 ± 9 kJ/mol
reaction energy: -70 ± 2 kJ/mol

reactant: CS(=O)(=O)C(Cl)C[S-]
product: C=CCl.CS(=O)([O-])=S
barrier: 217 ± 2 kJ/mol
reaction energy: -26 ± 2 kJ/mol

reactant: CS(=O)(=O)C(Cl)C[S-]
product: CSCC(Cl)S(=O)[O-]
barrier: 250 ± 3 kJ/mol
reaction energy: -29 ± 2 kJ/mol

reactant: CS(=O)(=O)C(Cl)C[S-]
product: CS(=O)C(Cl)CS[O-]
barrier: 284 ± 2 kJ/mol
reaction energy: +128 ± 2 kJ/mol


reactant: CSC(=O)NC(C)CO
product: CS[C@@]1(O)N[C@@H](C)CO1
barrier: 194 ± 3 kJ/mol
reaction energy: +67 ± 3 kJ/mol

reactant: CSC(=O)NC(C)CO
product: CS/C(O)=N\C(C)CO
barrier: 208 ± 3 kJ/mol
reaction energy: +68 ± 3 kJ/mol

reactant: CSC(=O)NC(C)CO
product: CC(CO)N=C=O.CS
barrier: 226 ± 3 kJ/mol
reaction energy: +90 ± 3 kJ/mol

reactant: CSC(=O)NC(C)CO
product: CSC(=O)OCC(C)N
barrier: 244 ± 3 kJ/mol
reaction energy: +16 ± 3 kJ/mol

reactant: CSC(=O)NC(C)CO
product: C=C(C)NC(=O)SC.O
barrier: 293 ± 3 kJ/mol
reaction energy: +44 ± 3 kJ/mol

reactant: CSC(=O)NC(C)CO
product: C=O.CCNC(=O)SC
barrier: 410 ± 3 kJ/mol
reaction energy: +92 ± 3 kJ/mol


reactant: CC1SN=C=C1N
product: C[C@@H]1S[C@@]1(N)C#N
barrier: 16 ± 9 kJ/mol
reaction energy: -214 ± 2 kJ/mol

reactant: CC1SN=C=C1N
product: CC1SN=CC1=N
barrier: 93 ± 2 kJ/mol
reaction energy: -214 ± 2 kJ/mol


reactant: CCC(C)NCOCO
product: C=NC(C)CC.OCO
barrier: 216 ± 3 kJ/mol
reaction energy: +53 ± 3 kJ/mol

reactant: CCC(C)NCOCO
product: C=O.CCC(C)NCO
barrier: 219 ± 3 kJ/mol
reaction energy: +74 ± 3 kJ/mol

reactant: CCC(C)NCOCO
product: CCC(C)NC=O.CO
barrier: 337 ± 3 kJ/mol
reaction energy: -24 ± 3 kJ/mol

reactant: CCC(C)NCOCO
product: C/C=C/C.NCOCO
barrier: 342 ± 3 kJ/mol
reaction energy: +69 ± 3 kJ/mol


reactant: COC#CN(C)C=C=C(C)C
product: CC(=O)[C]N(C)C=C=C(C)C
barrier: 159 ± 9 kJ/mol
reaction energy: -108 ± 3 kJ/mol

reactant: COC#CN(C)C=C=C(C)C
product: C#CC(C)C.C=NC#COC
barrier: 236 ± 3 kJ/mol
reaction energy: +82 ± 3 kJ/mol

reactant: COC#CN(C)C=C=C(C)C
product: C#CC(=C)C.CNC#COC
barrier: 269 ± 3 kJ/mol
reaction energy: +94 ± 3 kJ/mol